Computed barriers and reaction energies (electronic energies, gas phase; relative to the pair in contact; products in contact; from a machine-learned potential, ±0.7 kcal/mol)

[BH4-:3].c1ccc([CH2:1][Br:2])cc1>>[BH3:3].[Br-:2].c1ccc([CH3:1])cc1
broken C1–Br2, B3–H4; formed C1–H4
ΔE -19.0 kcal/mol, Ea = 13.1 kcal/mol

BrCc1c[cH:1]cc[cH:2]1.[BH4-:3]>>BrCC1=C[CH2:1]C=C[CH:2]1[BH3-:3]
broken B3–H4; formed C1–H4, C2–B3
ΔE 3.6 kcal/mol, Ea = 50.3 kcal/mol

BrC[c:1]1cc[cH:2]cc1.[BH4-:3]>>BrC[C@H:1]1C=C[C@H:2]([BH3-:3])C=C1
broken B3–H4; formed C1–H4, C2–B3
ΔE 6.1 kcal/mol, Ea = 52.4 kcal/mol